Loss of ethane, calculated barrier and reaction energy (gas phase, electronic energies; products apart; closed-shell steps only)

(barrier, reaction energy; kcal/mol)
CCN(C)/C(C[SiH2]O)=N\C>>C=N/C(C[SiH2]O)=N/C.CC  69.1 ± 0.7  16.5 ± 0.7
C=C1CCC(=O)CC1CC>>C=C1C=CC(=O)CC1.CC  100.9 ± 0.4  16.1 ± 0.4
C=CC(COCC)C(=O)O>>C=CC(C=O)C(=O)O.CC  90.9 ± 2.0  5.7 ± 0.4
CC[C@@](N)(CN)[C@H](O)F>>CC.N=C(CN)C(O)F  105.9 ± 0.6  23.9 ± 0.6
C/C=C(/C)C(Br)(C=N)CC>>C=C/C(C)=C(/Br)C=N.CC  73.4 ± 0.7  17.6 ± 0.7
CCN(C)C(O)(S)CC>>CC.CCN(C)C(O)=S  73.5 ± 0.6  -7.8 ± 0.6